[2+1] cycloaddition, calculated (electronic energies, gas phase; relative to separate molecules)

barrier, reaction energy in kcal/mol
C/C(P)=C/C=O.O=C1[BH2-][S+]=NC1 → C/C(=C/C=O)[PH2]1N2CC(=O)[BH2-][S+]21: 3.5 ± 0.8, -23.2 ± 0.8
C=[N+]=[N-].CC#CC1=CCC1 → C=NN1C(C)=C1C1=CCC1: 29.1 ± 0.7, 10.3 ± 0.7
C=[N+]=[N-].Clc1ccc(C2=CCC2)cc1 → C=NN1[C@@H]2CC[C@@]21c1ccc(Cl)cc1: 26.4 ± 1.0, -5.5 ± 1.0
CC1=C=C(N)B1.FC(=S)C[SiH3] → CC1=[BH-]C(=[NH2+])[C@@]12S[C@@]2(F)C[SiH3]: -5.2 ± 0.8, -48.3 ± 0.8
CC1(S)C=C1S.[NH2+]=NC=C=C[O-] → C[C@@]1(S)[C@@H]2[C@@]1(S)[C@@]2(C=O)/C=N\N: -8.0 ± 2.2, -82.7 ± 2.2
C=[N+]=[N-].CC#CC1=CCC1 → C=NN1[C@@H]2CC[C@@]21C#CC: 23.7 ± 0.7, -4.2 ± 0.7
CC#CC1=CCC1.[N-]=[N+]=N → CC#C[C@@]12CC[C@@H]1N2N=N: 37.3 ± 0.7, 8.8 ± 0.7
C[C@@H]1O[C@@H]1OP.N=C=C(Br)CN → C[C@@H]1O[C@@H]1O[PH2]1C(=N)[C@]1(Br)CN: 19.2 ± 0.8, 11.7 ± 0.8
CN=[N+]=[N-].N#CC1=CCC1 → C/N=N/N1[C@@H]2CC[C@@]21C#N: 31.9 ± 0.7, 4.0 ± 0.7
C=[N+]=[N-].CC1=CCC1 → C=NN1[C@@H]2CC[C@@]21C: 32.4 ± 0.6, -7.8 ± 0.6